Ring closure (ring of 4), calculated (gas phase, electronic energies; closed-shell steps only; ±0.6 kcal/mol)

reaction energy, barrier in kcal/mol
C/N=C/C(=C=S)COC>>COCC1=CN(C)C1=S  11.6  26.8
N=C=C(/C=C/N)CO>>N=C1C(CO)=CC1N  1.8  33.5
C=C1CBCN/C1=C\C>>CC1CC2=C1NCBC2  7.8  42.6
C=C(C)C(=C)C(=C)C(C)Cl>>C=C(C)C1=C(C(C)Cl)CC1  2.4  43.0
C=C(O)C(=C)N(C)S>>CN(S)C1=C(O)CC1  5.8  43.7
C=C/C(Br)=N/O>>ON1CC=C1Br  27.2  46.3
C=NC(=C)C(=C)C(F)=S>>C=C1/C(=C(/F)[S-])C[N+]1=C  29.9  46.5
C=C(C)C(=C)C(=C)C(C)Cl>>C=C(C1=C(C)CC1)C(C)Cl  3.8  49.0
CC(=N)/C(O)=C(/C)O>>CC1=C(O)C(C)(O)N1  23.6  60.1
C#C/C(=C/C)C(C)NC>>C#C[C-]1C(C)[NH+](C)C1C  53.2  63.9